Easiest calculated reactions found for N=CCF, by partner (gas phase, no zero-point energy; relative to separate molecules; ±0.6 kcal/mol)

barrier and reaction energy in kcal/mol
vinyl alcohol → NC(CF)CC=O   17.7   -30.4
cyclopentadiene → FC[C@@H]1N[C@@H]2C=C[C@H]1C2   20.4   -17.5
1-methoxybutadiene → CO[C@@H]1C=CC[C@H](CF)N1   20.9   -36.0
phenol → N[C@@H](CF)[C@@H]1C=CC=CC1=O   23.2   -3.0
imidazole → NC(CF)n1ccnc1   28.3   -17.2
methyl hydroperoxide → COOC(N)CF   30.7   -21.8
pyridine → FC[C@@H]1N[C@@H]2C=C[C@H]1C=N2   31.9   3.8
hydrazine → NNC(N)CF   38.1   -21.8
hydrogen cyanide → N=CN/C=C\F   42.2   -14.9
methanol → COC(N)CF   42.4   -17.9